Easiest reactions found, calculated (electronic energies, gas phase; closed-shell steps only; machine-learned potential)

product, barrier, reaction energy (kcal/mol)

C#CO[Si@@H]1C(=C)OCC[C@@H]1C
C=C1O[Si@@H]2C(=C)OC[C@H]1[C@@H]2C	57.8 ± 2.1	-35.4 ± 0.8
C#CO[Si@H](C(C)=O)[C@@H](C)C=C	59.3 ± 0.8	1.5 ± 0.8
C#CO[Si@@]1(C=C)OCC[C@@H]1C	65.9 ± 0.8	-39.9 ± 0.8
C#CO[Si@H](C(=C)O)[C@@H](C)C=C	74.0 ± 0.8	7.8 ± 0.8
C#CO[Si@H](C=C)[C@@H](C)CC=O	80.1 ± 2.1	0.9 ± 0.8